Computed reactions, easiest found (gas phase, no zero-point energy; reactants and products apart; closed-shell steps only; from a machine-learned potential)

Start: CCC(=C=C=O)NC=O

| product | barrier (kcal/mol) | reaction energy (kcal/mol) |
|---|---|---|
| CC/C(C=C=O)=N\C=O | 40.8 ± 0.6 | -4.6 ± 0.6 |
| C/C=C(C#C[O-])\[NH+]=C/O | 46.1 ± 0.7 | 44.0 ± 0.6 |
| CCC(=C=C=O)/N=C/O | 47.5 ± 0.6 | 13.8 ± 0.6 |
| CC.O=C=C=C=NC=O | 96.0 ± 0.6 | 26.2 ± 0.7 |

Start: C[C@@H]1CN(C)CC[C@@H]1F

| product | barrier (kcal/mol) | reaction energy (kcal/mol) |
|---|---|---|
| CC1C=CCN(C)C1.F | 66.8 ± 0.6 | 16.3 ± 0.6 |
| C=C(C)C(F)CCNC | 73.6 ± 0.6 | 19.0 ± 0.6 |
| C=NCCC(F)C(C)C | 89.2 ± 2.1 | 12.6 ± 0.6 |

Start: BC(O)CCC

| product | barrier (kcal/mol) | reaction energy (kcal/mol) |
|---|---|---|
| [BH3-]C(C=[OH+])CC | 18.0 ± 0.4 | 13.1 ± 0.4 |
| B/C=C/CC.O | 66.3 ± 0.4 | 2.4 ± 0.4 |
| B=CCCC.O | 84.1 ± 0.4 | 23.6 ± 0.4 |

Start: CN1C(N=O)C1(C)C

| product | barrier (kcal/mol) | reaction energy (kcal/mol) |
|---|---|---|
| CN1C=NOC1(C)C | 22.7 ± 0.6 | -40.6 ± 0.6 |
| C=NC(C)(C)/C=N/O | 48.0 ± 0.6 | -26.8 ± 0.6 |
| C=C(C)N(C)/C=N/O | 50.4 ± 0.6 | -27.9 ± 0.6 |
| C/N=C/C(C)(C)N=O | 58.9 ± 2.1 | -15.7 ± 0.6 |
| CN1/C(=N/O)C1(C)C | 59.6 ± 0.6 | -5.6 ± 0.6 |
| C=C(C)C(N=O)NC | 71.2 ± 0.6 | -7.3 ± 0.6 |

Start: CCC/C=C(\F)C(N)=C(C)C

| product | barrier (kcal/mol) | reaction energy (kcal/mol) |
|---|---|---|
| C=C(C)C(N)=C=CCCC.F | 70.5 ± 0.8 | 25.1 ± 0.8 |

Start: CNB(C)CO.O=C1CC=CP1

| product | barrier (kcal/mol) | reaction energy (kcal/mol) |
|---|---|---|
| CB(CO)N(C)C1CCC(=O)P1 | 72.7 ± 0.8 | -11.4 ± 0.8 |

Start: CC1=C=NCN(S)O1

| product | barrier (kcal/mol) | reaction energy (kcal/mol) |
|---|---|---|
| C=NS.CC(=O)C#N | 3.3 ± 0.6 | -65.2 ± 0.6 |

Start: CCCCN(CO)OC

| product | barrier (kcal/mol) | reaction energy (kcal/mol) |
|---|---|---|
| CCC/C=N\CO.CO | 60.6 ± 0.6 | -14.3 ± 0.6 |
| CCC/C=N/CO.CO | 62.5 ± 0.6 | -17.2 ± 0.6 |
| C=O.CCCCNOC | 80.2 ± 0.7 | 22.1 ± 0.6 |